Loss of bromide: 5 computed examples (electronic energies, gas phase; products in contact; closed-shell steps only; machine-learned potential, ±0.6 kcal/mol)

(reaction energy; kcal/mol)
C[C@@H]1NC[C@H](Br)O1 | C/C=[NH+]\CC=O.[Br-] | 28
C=C(C)C(F)(Br)CCN | C=C(C)/C(F)=C/C[NH3+].[Br-] | 6
CN(C)C(Br)C1CC1 | C[N+]1(C)C=CCC1.[Br-] | 7
CC(Br)N(C)/C=C/O | C=C[NH+](C)/C=C/O.[Br-] | 32
C[C@@H]1SNCS[C@]1(O)Br | CC1=C(O)[SH+]CNS1.[Br-] | 36